Calculated reactions (gas phase, electronic energies; relative to separate molecules; closed-shell steps only; machine-learned potential)

reactant: C=C(C#CCF)OC
product: C=C=C=CCF.C=O
barrier: 56.1 ± 0.6 kcal/mol

reactant: C=C(C#CCF)OC
product: C=C=C=C(CF)OC
barrier: 69.4 ± 0.6 kcal/mol

---

reactant: C[C@@H]1[C@@H](CO)[C@]1(C)CO
product: CC/C(CO)=C(/C)CO
barrier: 74.4 ± 0.4 kcal/mol

---

reactant: COC(=O)Br
product: CBr.O=C=O
barrier: 60.0 ± 0.6 kcal/mol

reactant: COC(=O)Br
product: OC1(Br)CO1
barrier: 95.4 ± 0.3 kcal/mol

---

reactant: C=C[Si@@H]1OC[C@@H](Cl)C1=O
product: C=C/[Si-]=[O+]/CC(Cl)C=O
barrier: 52.3 ± 0.6 kcal/mol

---

reactant: CON/C(OC)=C(\C)N
product: C=O.COC(=N)C(C)N
barrier: 14.3 ± 0.6 kcal/mol

---

reactant: C[C@@]1(S)C[C@@H](Cl)SCN1
product: C[C@@]1([S-])C[C@@H](Cl)SC[NH2+]1
barrier: 33.6 ± 0.6 kcal/mol

reactant: C[C@@]1(S)C[C@@H](Cl)SCN1
product: C=N[C@](C)(S)C[C@H](S)Cl
barrier: 48.7 ± 0.6 kcal/mol

reactant: C[C@@]1(S)C[C@@H](Cl)SCN1
product: CC(S)(/C=C/Cl)NCS
barrier: 73.8 ± 2.1 kcal/mol

---

reactant: C=C(O)C1=C(C)OC1=C
product: C=C=C(C(=C)O)C(C)=O
barrier: 28.5 ± 0.4 kcal/mol

reactant: C=C(O)C1=C(C)OC1=C
product: C=C1OC(=C)C1=C(C)O
barrier: 41.6 ± 0.4 kcal/mol

reactant: C=C(O)C1=C(C)OC1=C
product: C=C1OC(C)=C1C(C)=O
barrier: 53.9 ± 0.4 kcal/mol

---

reactant: CC#COC(O)(CC)[SiH2]CC
product: CC=C=O.CC[SiH2]C(=O)CC
barrier: 18.0 ± 0.8 kcal/mol

reactant: CC#COC(O)(CC)[SiH2]CC
product: C/C=C(\O)[SiH2]CC.CC=C=O
barrier: 25.8 ± 0.8 kcal/mol

reactant: CC#COC(O)(CC)[SiH2]CC
product: CC[Si@@H]1C(C)=CO[C@@]1(O)CC
barrier: 52.9 ± 0.8 kcal/mol

---

reactant: C[C@]1(Br)[C@H]([SiH3])O[C@@]1(C)O
product: CC(=O)[C@@](C)(Br)[C@@H](O)[SiH3]
barrier: 41.8 ± 0.6 kcal/mol

reactant: C[C@]1(Br)[C@H]([SiH3])O[C@@]1(C)O
product: C/C(O)=C(\C)Br.O=C[SiH3]
barrier: 50.4 ± 0.7 kcal/mol

reactant: C[C@]1(Br)[C@H]([SiH3])O[C@@]1(C)O
product: C/C(Br)=C\[SiH3].CC(=O)O
barrier: 52.4 ± 0.6 kcal/mol

reactant: C[C@]1(Br)[C@H]([SiH3])O[C@@]1(C)O
product: C[C@]1(Br)C[SiH2]O[C@@]1(C)O
barrier: 58.8 ± 0.7 kcal/mol

---

reactant: CC[C@@H]1C(=O)[C@H]1NCBr
product: CC/C=C([O-])\C=[NH+]\CBr
barrier: 11.2 ± 0.6 kcal/mol

reactant: CC[C@@H]1C(=O)[C@H]1NCBr
product: CC/C(C=O)=C/NCBr
barrier: 73.5 ± 0.6 kcal/mol

---

reactant: CC(=N)SN=O.CNNC(C)=S
product: C=C(NNC)SNC(C)SN=O
barrier: 51.0 ± 0.8 kcal/mol

---

reactant: CCO[C@@H](Cl)[C@](Cl)(CO)SC
product: C=C.CS[C@@](Cl)(CO)[C@@H](O)Cl
barrier: 71.9 ± 0.8 kcal/mol